Lowest calculated barriers found (gas phase, electronic energies; reactants and products apart; closed-shell steps only; from a machine-learned potential)

From BC(N)=C=N.O[C@@H]1O[C@H]1O

| product | barrier (kJ/mol) | reaction energy (kJ/mol) | kind |
|---|---|---|---|
| BO[C@@H]1O[C@H]1O.N=C=CN | 63 ± 3 | -70 ± 3 |  |


From C=NC(=O)C=N.CC1N=CC1=O

| product | barrier (kJ/mol) | reaction energy (kJ/mol) | kind |
|---|---|---|---|
| CC1N=C(C/N=C(\O)C=N)C1=O | 148 ± 4 | -116 ± 4 | addition |
| C/N=C(/C=N)OC1=NC(C)C1=O | 205 ± 4 | -72 ± 4 | addition |


From C/C=C(/[SiH3])NC(=O)N(C)C

| product | barrier (kJ/mol) | reaction energy (kJ/mol) | kind |
|---|---|---|---|
| C/C=C([SiH3])\N=C(/[O-])[NH+](C)C | 189 ± 3 | +108 ± 3 | [1,3] hydrogen shift |
| C/C=C([SiH3])\N=C(\O)N(C)C | 203 ± 3 | +82 ± 3 | [1,3] hydrogen shift |
| C/C=C1\NC(N(C)C)O[SiH2]1 | 208 ± 3 | -25 ± 3 |  |
| C=CC([SiH3])NC(=O)N(C)C | 224 ± 3 | +45 ± 3 |  |
| CC=C=[SiH2].CN(C)C(=N)O | 365 ± 3 | +272 ± 3 |  |
| C[C@@H]1O[C@H](N(C)C)NC1=[SiH2] | 376 ± 3 | +186 ± 3 |  |


From CC(C)(C#CO)CO

| product | barrier (kJ/mol) | reaction energy (kJ/mol) | kind |
|---|---|---|---|
| C=O.CC(C)=C=CO | 184 ± 1 | +49 ± 1 | loss of formaldehyde |
| CC(C)(C=C=O)CO | 259 ± 1 | -123 ± 1 |  |
| CC1(C)CC1=C(O)O | 289 ± 1 | -55 ± 1 |  |
| CC1(C)CO/C1=C/O | 297 ± 2 | -45 ± 1 |  |
| CC1(C)C=C(O)OC1 | 302 ± 2 | -157 ± 1 |  |
| CC(C)=C=C(O)CO | 306 ± 1 | -44 ± 1 | [1,3] shift of a group |
| CC(C)(C#CO)C=O.[H][H] | 381 ± 2 | +109 ± 1 | loss of hydrogen |
| C=O.CC(C)C#CO | 391 ± 1 | +90 ± 1 | loss of formaldehyde |


From C=C1OOC1=C=CC.O=C1OC(=S)S1

| product | barrier (kJ/mol) | reaction energy (kJ/mol) | kind |
|---|---|---|---|
| C=C1OO[C@@]12S[C@@]1(OC(=O)S1)/C2=C/C | 77 ± 4 | -158 ± 4 | [2+2] cycloaddition |


From C[C@@H]1PC[C@H]2C(=C=O)[C@@]12O

| product | barrier (kJ/mol) | reaction energy (kJ/mol) | kind |
|---|---|---|---|
| C[C@@H]1PC[C@@H](C=C=O)C1=O | 146 ± 3 | -114 ± 3 |  |
| C[C@@H]1PC[C@@H](C#CO)C1=O | 157 ± 3 | +15 ± 3 |  |
| CC1=C(O)C(C=C=O)CP1 | 213 ± 3 | -80 ± 3 |  |
| C[C@@H]1PC=C[C@@]1(O)C#CO | 248 ± 3 | +78 ± 3 |  |
| C[C@@H]1PC=C[C@@]1(O)C=C=O | 268 ± 3 | -59 ± 3 |  |
| CC1PCCC(=C=O)C1=O | 298 ± 3 | -135 ± 3 |  |


From BCC1(Cl)CCCPC1

| product | barrier (kJ/mol) | reaction energy (kJ/mol) | kind |
|---|---|---|---|
| BCl.C=C1CCCPC1 | 46 ± 3 | -11 ± 3 |  |
| B/C=C(\Cl)CCCPC | 401 ± 3 | +72 ± 3 |  |
| B/C=C(\Cl)CPCCC | 409 ± 3 | +70 ± 3 |  |
| BC[C@@]1(Cl)CCC[C@@H]1P | 449 ± 9 | +33 ± 3 |  |


From C[C@@]12CCO[C@]1(C)N2

| product | barrier (kJ/mol) | reaction energy (kJ/mol) | kind |
|---|---|---|---|
| C=C1OCCC1(C)N | 243 ± 2 | -35 ± 2 |  |
| CC1=NC1(C)CCO | 257 ± 2 | +63 ± 2 |  |
| CC1=[NH+][C-](C)OCC1 | 260 ± 9 | +105 ± 2 | ring opening |
| CC1=NC(C)CCO1 | 262 ± 2 | -89 ± 2 |  |
| C=C1CCOC1(C)N | 273 ± 2 | -41 ± 2 |  |
| C=C[C@@]1(C)N[C@@]1(C)O | 375 ± 3 | +37 ± 2 |  |


From C=CC1(/C(C)=C(/C)F)CS1

| product | barrier (kJ/mol) | reaction energy (kJ/mol) | kind |
|---|---|---|---|
| C=CC(=C/S)/C(C)=C(/C)F | 196 ± 3 | -11 ± 3 |  |
| C=CC(C=S)/C(C)=C(/C)F | 208 ± 3 | +20 ± 3 |  |
| C=C/C(C=S)=C(\C)C(C)F | 224 ± 9 | +3 ± 3 |  |
| C=C[C-]([S+]=C)/C(C)=C(/C)F | 228 ± 3 | +130 ± 3 | ring opening |
| C/C=C(C=S)/C(C)=C(/C)F | 229 ± 9 | -12 ± 3 |  |
| C=C/C(CS)=C(/C)C(=C)F | 240 ± 3 | +16 ± 3 |  |
| C/C=C1/CSC/C1=C(\C)F | 250 ± 9 | -64 ± 3 |  |
| C=C(F)[C@@]1(C)[C@H](C)[C@]12CS2 | 290 ± 3 | +53 ± 3 |  |


From C=CN(CCN)/C(O)=C/C

| product | barrier (kJ/mol) | reaction energy (kJ/mol) | kind |
|---|---|---|---|
| C/C=C([O-])/[N+](=C\C)CCN | 117 ± 3 | +53 ± 3 | [1,5] hydrogen shift |
| C=CNCCN.CC=C=O | 168 ± 3 | +75 ± 3 |  |
| C/C=N\CCN.CC=C=O | 202 ± 3 | +62 ± 3 |  |
| C=C/N=C(/O)CC.C=CN | 245 ± 3 | +11 ± 3 |  |
| CC1C[CH-][N+](CCN)=C1O | 256 ± 3 | +70 ± 3 | ring closure (ring of 5) |
| C=C[NH+](CCN)/C(O)=[C-]/C | 323 ± 3 | +300 ± 3 | [1,3] hydrogen shift |


From C=C(Br)N(N)CO

| product | barrier (kJ/mol) | reaction energy (kJ/mol) | kind |
|---|---|---|---|
| C/C(Br)=N/N.C=O | 143 ± 2 | +6 ± 2 | loss of formaldehyde |
| C=C(Br)NN.C=O | 203 ± 2 | +75 ± 2 | loss of formaldehyde |
| NN1COCC1Br | 358 ± 2 | -36 ± 2 |  |


From NOC([SiH3])/C(Br)=N/C(F)(F)Cl

| product | barrier (kJ/mol) | reaction energy (kJ/mol) | kind |
|---|---|---|---|
| NO/C([SiH3])=C(/Br)NC(F)(F)Cl | 192 ± 3 | +17 ± 3 |  |
| N.O=C([SiH3])/C(Br)=N/C(F)(F)Cl | 201 ± 3 | -116 ± 3 | loss of ammonia |
| Br.NOC([SiH3])=C=NC(F)(F)Cl | 221 ± 3 | +122 ± 3 | loss of hydrogen bromide |
| FC(F)(Cl)N[C@@]1(Br)NO[C@H]1[SiH3] | 230 ± 3 | +47 ± 3 |  |
| NO/C([SiH3])=C(\Br)NC(F)(F)Cl | 249 ± 3 | +4 ± 3 | [1,3] hydrogen shift |
| NOC(/C=N/C(F)(F)Cl)[SiH2]Br | 255 ± 3 | -144 ± 3 |  |